Hydrogen shift: 6 computed examples (electronic energies, gas phase; closed-shell steps only)

(barrier, reaction energy; kcal/mol)
CC1=C(/N=C/NN)SCS1 → CC1SC=[S+][C-]1/N=C/NN: 67 ± 1, 37 ± 2
FC1=C(Cl)NCN1 → FC1=C(Cl)[N-]C[NH2+]1: 64 ± 1, 31 ± 1
FC1=C(Cl)NCN1 → FC1=C(Cl)[NH2+]C[N-]1: 58 ± 1, 22 ± 1
C=NCC1(CF)CCO1 → C=NCC1(CF)[CH-]C[OH+]1: 95 ± 1, 91 ± 1
Nc1ccc(/C=C/Br)cc1 → N=C1C=CC(/C=C/Br)=CC1: 81 ± 1, 27 ± 1
Br/C=C/Cc1ccccc1 → Br/C=C/C=C1/C=CC=CC1: 94 ± 1, 25 ± 1